Easiest reactions found, calculated (gas phase, electronic energies; products apart; from a machine-learned potential)

CC1=NCC1Cl

| product | reaction energy (kcal/mol) | barrier (kcal/mol) | kind |
|---|---|---|---|
| C=N/C(C)=C/Cl | 0 ± 1 | 33 ± 1 | ring opening |
| CC1=NC1CCl | 11 ± 1 | 60 ± 2 |  |
| C=C1NCC1Cl | 7 ± 1 | 77 ± 1 | [1,3] hydrogen shift |
| CC1=[NH+][CH-]C1Cl | 46 ± 1 | 85 ± 1 | [1,2] hydrogen shift |

* * *

C=CC(CC)C/C(C)=C\OC

| product | reaction energy (kcal/mol) | barrier (kcal/mol) | kind |
|---|---|---|---|
| C=C(C)C(C/C=C/CC)OC | -1 ± 1 | 37 ± 1 | [3,3] sigmatropic shift |
| C=C(C)COC.C=C=CCC | 37 ± 1 | 71 ± 1 |  |
| C=CC(CC)CC(=C)C.C=O | 11 ± 1 | 80 ± 2 | loss of formaldehyde |

* * *

C=CC1(C=O)CCCO1

| product | reaction energy (kcal/mol) | barrier (kcal/mol) | kind |
|---|---|---|---|
| C/C=C(/C=O)CCC=O | -8 ± 1 | 51 ± 1 |  |
| C=C/C(=C/O)CCC=O | -2 ± 1 | 59 ± 1 |  |
| C/C=C(\C=O)CCC=O | -7 ± 1 | 73 ± 1 |  |
| C=CC(=C=O)CCCO | 8 ± 1 | 76 ± 1 |  |
| C=CC1=CCCO1.C=O | 24 ± 1 | 77 ± 1 | loss of formaldehyde |
| C=CCC(O)(C=C)C=O | 7 ± 1 | 86 ± 1 |  |
| C=CC(=C=O)OCCC | 24 ± 1 | 94 ± 2 |  |